Easiest reactions found, calculated (gas phase, electronic energies; reactants and products apart; closed-shell steps only)

reactant: BC(=C)C(C)F.Cn1occoo1
product: C=C([BH2-]/[O+]=C\C=O)C(C)F.CN=O
barrier: -6 ± 4 kJ/mol
reaction energy: -298 ± 4 kJ/mol

reactant: BC(=C)C(C)F.Cn1occoo1
product: B/C(CC1CON(C)OO1)=C(\C)F
barrier: 141 ± 4 kJ/mol
reaction energy: -136 ± 4 kJ/mol

reactant: C/C=C\NBS.NC1ON1CF
product: C[C@H](CNBS)N[C@@H]1ON1CF
barrier: 295 ± 4 kJ/mol
reaction energy: -64 ± 4 kJ/mol

reactant: S=C1OC2CP12.S=CCC1=CN1
product: S=CC[C@]1(S[C@@H]2O[C@H]3CP23)C=N1
barrier: 18 ± 4 kJ/mol
reaction energy: -169 ± 4 kJ/mol

reactant: CPC1(C(=O)[SiH3])CCCN1
product: CP/C(CCC=N)=C(/O)[SiH3]
barrier: 223 ± 3 kJ/mol
reaction energy: +57 ± 3 kJ/mol

reactant: CPC1(C(=O)[SiH3])CCCN1
product: CP1[C@]2(CCCN2)[C@@]1(O)[SiH3]
barrier: 239 ± 9 kJ/mol
reaction energy: +42 ± 3 kJ/mol

reactant: CPC1(C(=O)[SiH3])CCCN1
product: CPC1=NCCC1.[C-]#[O+].[SiH4]
barrier: 264 ± 3 kJ/mol
reaction energy: +81 ± 3 kJ/mol

reactant: CPC1(C(=O)[SiH3])CCCN1
product: C=CCN/C(PC)=C(\O)[SiH3]
barrier: 276 ± 3 kJ/mol
reaction energy: +89 ± 3 kJ/mol

reactant: CPC1(C(=O)[SiH3])CCCN1
product: CPC1=NCCC1.O[C][SiH3]
barrier: 285 ± 3 kJ/mol
reaction energy: +338 ± 3 kJ/mol

reactant: OC1CC(=S)C1
product: C=C(S)CC=O
barrier: 113 ± 2 kJ/mol
reaction energy: -39 ± 2 kJ/mol

reactant: OC1CC(=S)C1
product: C=C1CC(O)S1
barrier: 175 ± 2 kJ/mol
reaction energy: -24 ± 2 kJ/mol

reactant: OC1CC(=S)C1
product: O[C@H]1C[C@@]12CS2
barrier: 232 ± 9 kJ/mol
reaction energy: +61 ± 2 kJ/mol

reactant: OC1CC(=S)C1
product: OC1C=C(S)C1
barrier: 243 ± 2 kJ/mol
reaction energy: +21 ± 2 kJ/mol

reactant: OC1CC(=S)C1
product: O.S=C1C=CC1
barrier: 253 ± 2 kJ/mol
reaction energy: +60 ± 2 kJ/mol

reactant: OC1CC(=S)C1
product: CC(=S)CC=O
barrier: 325 ± 2 kJ/mol
reaction energy: -55 ± 2 kJ/mol

reactant: OC1CC(=S)C1
product: O=C1CC(=S)C1.[H][H]
barrier: 382 ± 2 kJ/mol
reaction energy: +98 ± 2 kJ/mol

reactant: CO/C(N)=C(/C)N=N
product: CN/N=C(/C)C(N)=O
barrier: 211 ± 2 kJ/mol
reaction energy: -136 ± 2 kJ/mol

reactant: CO/C(N)=C(/C)N=N
product: CC(C)(N=N)C(N)=O
barrier: 249 ± 2 kJ/mol
reaction energy: -133 ± 2 kJ/mol

reactant: CO/C(N)=C(/C)N=N
product: COC(=N)/C(C)=N/N
barrier: 280 ± 3 kJ/mol
reaction energy: -64 ± 2 kJ/mol